Calculated reaction energies (gas phase, electronic energies; relative to separate molecules; ±0.8 kcal/mol)

Br[C:2]1=C([NH2:1])NC1.C(N1CO1)=[C:4]=[O:3] → Br[C:2]1(/[C:4](=C/N2CO2)[OH:3])CNC1=[NH:1] (addition): broken N1–H5; formed C2–C4, H5–O3; ΔE = -38 kcal/mol